Lowest calculated barriers found (electronic energies, gas phase; relative to separate molecules; products apart, ions in contact; closed-shell steps only)

**CCON(OC)OCNN**
- C=[NH+][NH-].CCO.CON=O: barrier 1.25 ± 0.03 eV; ΔE = +0.16 ± 0.03 eV
- CCOCNN.CON=O: barrier 2.85 ± 0.03 eV; ΔE = -1.18 ± 0.03 eV
- CCON=O.COCNN: barrier 3.02 ± 0.04 eV; ΔE = -1.19 ± 0.03 eV
- C=C.CON(O)OCNN: barrier 3.10 ± 0.03 eV; ΔE = +0.81 ± 0.03 eV
- CCOC.NNCON=O: barrier 3.13 ± 0.04 eV; ΔE = -1.03 ± 0.03 eV
**C=C([SiH3])NO.NCC(N)Br**
- C/C([SiH3])=[NH+]/O.N=CCN.[Br-]: barrier 0.58 ± 0.03 eV; ΔE = -0.59 ± 0.03 eV
**C=C1CC=NN=C1Cl**
- C=C1C=CN=NC1Cl: barrier 2.34 ± 0.03 eV; ΔE = +0.35 ± 0.02 eV
- Cc1ccnnc1Cl: barrier 2.80 ± 0.03 eV; ΔE = -1.15 ± 0.02 eV
- Cl[C@]12C[C@]13C[C@@H]3N=N2: barrier 2.82 ± 0.03 eV; ΔE = +2.04 ± 0.02 eV
- C=C1C=CN2NC12Cl: barrier 3.16 ± 0.03 eV; ΔE = +0.77 ± 0.02 eV
- C=C1C[C]NN=C1Cl: barrier 3.30 ± 0.02 eV; ΔE = +1.25 ± 0.02 eV
- ClC1=C2CC=NN1C2: barrier 3.90 ± 0.03 eV; ΔE = +3.17 ± 0.03 eV
- ClC1=C2CC=[N+](C2)[N-]1: barrier 4.21 ± 0.09 eV; ΔE = +3.81 ± 0.09 eV
**FCC1CCC(Br)=N1**
- C=C1CCC(Br)=N1.F: barrier 2.78 ± 0.02 eV; ΔE = +0.38 ± 0.02 eV
- FC1CCC(Br)=NC1: barrier 3.54 ± 0.02 eV; ΔE = -0.12 ± 0.02 eV
- FC[C@H]1C[C@H](Br)C=N1: barrier 3.74 ± 0.09 eV; ΔE = +0.07 ± 0.02 eV
- C=C(Br)/N=C(\C)CF: barrier 4.01 ± 0.02 eV; ΔE = +0.86 ± 0.02 eV
**CS/N=C1\CCCC(O)[SiH2]1**
- C=S.N=C1CCCC(O)[SiH2]1: barrier 2.42 ± 0.03 eV; ΔE = +0.99 ± 0.03 eV
- CCC/C(=N\SC)[SiH2]C=O: barrier 3.98 ± 0.03 eV; ΔE = +0.59 ± 0.03 eV
**C=C(N)O/C(N=O)=N\C#CC**
- CC#C/N=C(\CC(N)=O)N=O: barrier 1.61 ± 0.03 eV; ΔE = -1.36 ± 0.09 eV
**C/C=C(/CN)OC(C)(C)O**
- CC(C)=O.CCC(=O)CN: barrier 1.47 ± 0.03 eV; ΔE = -0.04 ± 0.03 eV
- C=C(C)O.CCC(=O)CN: barrier 1.82 ± 0.03 eV; ΔE = +0.44 ± 0.03 eV
- C/C=C(\O)CN.CC(C)=O: barrier 1.96 ± 0.03 eV; ΔE = +0.33 ± 0.03 eV
- C=C(C)O/C(=C\C)CN.O: barrier 3.13 ± 0.03 eV; ΔE = +0.96 ± 0.03 eV
- C.C/C=C(/CN)OC(C)=O: barrier 3.72 ± 0.03 eV; ΔE = +0.05 ± 0.03 eV
- CC(C)(O)O.CC=C=CN: barrier 3.78 ± 0.03 eV; ΔE = +1.27 ± 0.03 eV
**CCN1CCCC1=O**
- C=C.OC1=NCCC1: barrier 2.76 ± 0.03 eV; ΔE = +1.57 ± 0.02 eV
- CCOC1=NCCC1: barrier 3.30 ± 0.02 eV; ΔE = +0.78 ± 0.02 eV
- C=C.O=C1CCCN1: barrier 3.90 ± 0.02 eV; ΔE = +1.07 ± 0.02 eV
- OC12CCCN1CC2: barrier 3.96 ± 0.02 eV; ΔE = +1.33 ± 0.02 eV
- CC/N=C/CCC=O: barrier 4.06 ± 0.02 eV; ΔE = +1.38 ± 0.02 eV
- C=CCC(=O)NCC: barrier 4.11 ± 0.09 eV; ΔE = +0.66 ± 0.02 eV
- C=CC/C(O)=N/CC: barrier 4.41 ± 0.09 eV; ΔE = +1.36 ± 0.02 eV
**C=C(F)OC(=C)CO**
- C#CCO.CC(=O)F: barrier 2.00 ± 0.02 eV; ΔE = +0.23 ± 0.02 eV
- C=C1COC(C)(F)O1: barrier 2.18 ± 0.02 eV; ΔE = -1.33 ± 0.02 eV
- C=C=CO.CC(=O)F: barrier 2.36 ± 0.03 eV; ΔE = +0.10 ± 0.03 eV
- C=C(F)OC1(C)CO1: barrier 2.82 ± 0.02 eV; ΔE = +0.25 ± 0.02 eV
**C=C=N/C(Cl)=C/CO**
- C#C/N=C(/Cl)CCO: barrier 2.58 ± 0.02 eV; ΔE = +0.32 ± 0.02 eV
- C=C/N=C(Cl)\C=C/O: barrier 2.96 ± 0.02 eV; ΔE = -0.70 ± 0.02 eV
- OCC1C=CN=C1Cl: barrier 3.10 ± 0.02 eV; ΔE = -1.19 ± 0.02 eV
- C=C/C(Cl)=N\C(=C)O: barrier 3.13 ± 0.03 eV; ΔE = -0.71 ± 0.02 eV
**CCC(CO)(CCO)N[SiH3]**
- CC/C(=C\CO)CO.N[SiH3]: barrier 3.14 ± 0.03 eV; ΔE = +0.80 ± 0.03 eV
- CCC(C)(CCO)N[SiH2]O: barrier 3.54 ± 0.03 eV; ΔE = -1.95 ± 0.03 eV
- C=C.OCCC(CO)N[SiH3]: barrier 3.86 ± 0.10 eV; ΔE = +1.21 ± 0.03 eV
- CC/C(CO)=N\[SiH3].CCO: barrier 4.30 ± 0.03 eV; ΔE = +0.73 ± 0.03 eV
- CC.OCC/C(CO)=N/[SiH3]: barrier 4.34 ± 0.03 eV; ΔE = +0.76 ± 0.03 eV
**CC12CBSN1N=CN2**
- CC1=[N+]([N-]C=N)SBC1: barrier 1.35 ± 0.03 eV; ΔE = +1.06 ± 0.03 eV
- CC12C[BH-](N=CN1)[S+]=N2: barrier 2.09 ± 0.03 eV; ΔE = +0.03 ± 0.03 eV
- CC12CBS[NH+]1N=C[N-]2: barrier 2.67 ± 0.03 eV; ΔE = +1.67 ± 0.03 eV
- CC12CBSN1N[C]N2: barrier 2.83 ± 0.03 eV; ΔE = +1.04 ± 0.03 eV